Computed reactions and their energies (gas phase, no zero-point energy; reactants and products apart; ±0.6 kcal/mol)

Reactions of CC1(CCl)C=CNO1

| product | reaction energy (kcal/mol) |
|---|---|
| C/C(=C/C=[NH+]\[O-])CCl | 4 |
| C/C(=C\C=[NH+]/[O-])CCl | 4 |
| CC1(CCl)C=C[N-][OH+]1 | 39 |
| CC1(Cl)C=CNOC1 | -2 |
| CCl.Cc1ccno1 | -12 |
| CC1(CCl)C[C]NO1 | 19 |
| C.ClCc1ccno1 | -11 |

Reactions of COOP(C)N.S=CC1NS1

| product | reaction energy (kcal/mol) |
|---|---|
| COOP(C)(N)=S.N=CC=S | -45 |

Reactions of CC(BO)(C#CO)C=N

| product | reaction energy (kcal/mol) |
|---|---|
| B=O.C/C(C#CO)=C\N | 13 |
| C/C(=C/N)C(BO)=C=O | -43 |
| B=O.CC(=C=CO)C=N | 3 |
| CC(BO)(C=N)C=C=O | -30 |